Computed reactions and their energies (gas phase, electronic energies; products apart; closed-shell steps only; ±0.6 kcal/mol)

COC1(PN)C=NCP1

| product | reaction energy (kcal/mol) |
|---|---|
| COC1=PCN=C1.NP | +11.5 |
| CO.NPC1=PCN=C1 | +1.8 |
| CO.N/P=C1\C=NCP1 | +2.5 |
| CO.N/P=C1/C=NCP1 | -0.2 |
| CO[C@@]12PCN[C@@H]1P2N | +4.1 |
| COC1=PCNC1PN | -1.8 |

C/C=C(/CC)C(C)CF

| product | reaction energy (kcal/mol) |
|---|---|
| C=C(C)/C(=C\C)CC.F | +8.8 |
| C=C/C(=C/C)CC.CF | +22.3 |
| C=C/C(=C\C)CC.CF | +23.1 |
| C.C=C/C(=C\CF)CC | +19.5 |

CS[C@@H](C)[C@](C)(Cl)CO

| product | reaction energy (kcal/mol) |
|---|---|
| CS/C(C)=C(/C)CO.Cl | +19.7 |
| CSC(C)/C(C)=C/O.Cl | +16.5 |
| CSC(Cl)C(C)(C)CO | +1.8 |
| C=CC(C)(Cl)CO.CS | +23.8 |
| C=O.CS[C@@H](C)[C@H](C)Cl | +20.0 |

CCC#C[C@@]1([SiH2]O)O[C@@]1(C)O

| product | reaction energy (kcal/mol) |
|---|---|
| CCC#CC(O)([SiH2]O)C(C)=O | -16.4 |
| CCC=C=C(OC(C)=O)[SiH2]O | -28.4 |